Lowest calculated barriers found (gas phase, electronic energies; products apart; machine-learned potential)

C=C(C)COCC=N
- C=C(C)C.N=CC=O: energy change 3 ± 1 kcal/mol, activation energy 45 ± 1 kcal/mol
- C=C(C)C=O.C=CN: energy change 1 ± 1 kcal/mol, activation energy 45 ± 1 kcal/mol
- CC1COCC(=N)C1: energy change -23 ± 1 kcal/mol, activation energy 61 ± 2 kcal/mol
- C=C(C)CO/C=C/N: energy change 2 ± 1 kcal/mol, activation energy 68 ± 1 kcal/mol  ([1,3] hydrogen shift)